Calculated reactions, lowest barriers found (gas phase, no zero-point energy; relative to separate molecules; products apart, ions in contact; closed-shell steps only; machine-learned potential, ±0.8 kcal/mol)

reaction, barrier, reaction energy (kcal/mol)
C=[N+](C)[O-].FC(F)(F)OCN=C=S>>C=[N+](C)OCN=C=S.[O-]C(F)(F)F,36.5,11.0
C[N+](C)(C1C=CCC1)[B-](F)(F)F>>CN(C)B(F)F.FC1C=CCC1,66.0,38.6
C[N+](C)(C1C=CCC1)[B-](F)(F)F>>CF.CN(B(F)F)C1C=CCC1,89.3,42.1
CCO.N#CCN=C=S>>CCOC(=S)NCC#N,28.9,-23.5
CCO.N#CCN=C=S>>CCOC(=N)CN=C=S,49.6,-19.0
CCO.N#CCN=C=S>>CCOS/C=N/CC#N,66.9,9.1
CCO.N#CCN=C=S>>CC/N=C(\O)CN=C=S,75.6,-18.3
CCO.N#CCN=C=S>>CC(O)/C(S)=N\CC#N,75.9,-7.4
C[C@@]1(C=O)N[C@H](S)C1=S>>C[C@@]1(C=O)[NH2+][C@H]([S-])C1=S,31.0,14.8
C[C@@]1(C=O)N[C@H](S)C1=S>>CC(N)(C=O)C(=S)C=S,31.0,-5.5
C=C(C)C=C=N.CB(C)C#N>>C=C(C=C=N)C[B-](C)(C)C#[NH+],20.1,13.5
C=C(C)C=C=N.CB(C)C#N>>C=C(C)C(C=N)CB(C)C#N,38.3,-23.5
C=C(C)C(C)(Cl)/N=C(\N)NC>>C=C(C)/C(C)=N\C(N)=N/C.Cl,48.2,17.9
C=C(C)C(C)(Cl)/N=C(\N)NC>>C=C(C)/C(C)=N/C(N)=N\C.Cl,50.5,14.2
C=C(C)C(C)(Cl)/N=C(\N)NC>>CNC1=NC(C)(Cl)C(C)(C)N1,58.7,-16.4
C=C(C)C(C)(Cl)/N=C(\N)NC>>C=CC.CNC(=N)/N=C(\C)Cl,66.1,23.2
C=C(C)C(C)(Cl)/N=C(\N)NC>>C.C=C(C)/C(Cl)=N/C(=N)NC,67.2,16.2
C=C(C)C(C)(Cl)/N=C(\N)NC>>C.C=C(C)/C(Cl)=N\C(=N)NC,69.9,21.2
C=C(C)C(C)(Cl)/N=C(\N)NC>>CNC1=N[C@@](C)(Cl)[C@H](C)CN1,76.7,-15.4
CC=C=CN(C)CC>>C/C=[N+](/C)[CH-]/C=C/C,36.2,6.9
CC=C=CN(C)CC>>C=C.CC=C=CNC,74.5,22.0
CCC(S)CN.S=C1CC2=C1C2>>NC[C@@H](S)CC[C@]12CC(S)=C1C2,52.0,-44.5